Calculated reactions, lowest barriers found (electronic energies, gas phase; products apart; closed-shell steps only; from a machine-learned potential)

C/C(P)=C(/C)OC(Cl)(Cl)Br
1. C[C@@H]1P[C@]1(C)OC(Cl)(Cl)Br; ΔE = 0.5 ± 0.7 kcal/mol; activation energy 48.3 ± 2.1 kcal/mol
2. CC1=[PH]=C1C.Cl.O=C(Cl)Br; ΔE = 17.1 ± 0.7 kcal/mol; activation energy 49.0 ± 0.8 kcal/mol
3. C/C(P)=C(/C)Br.O=C(Cl)Cl; ΔE = -9.9 ± 0.7 kcal/mol; activation energy 49.0 ± 0.7 kcal/mol

---

CC1(NCC=S)[BH2-][NH2+]1
1. C/C([BH2-]N)=[NH+]\CC=S; ΔE = -6.6 ± 0.6 kcal/mol; activation energy 7.9 ± 0.6 kcal/mol
2. CC1(N/C=C/S)[BH2-][NH2+]1; ΔE = -3.5 ± 0.6 kcal/mol; activation energy 57.0 ± 0.6 kcal/mol
3. C.S=CC/[NH+]=C1/[BH2-]N1; ΔE = 18.2 ± 0.6 kcal/mol; activation energy 88.8 ± 0.6 kcal/mol
4. C.S=CC/N=C1/[BH2-][NH2+]1; ΔE = 25.0 ± 0.6 kcal/mol; activation energy 113.0 ± 0.6 kcal/mol

---

C[C@@H]1N=C(F)[C@@]1(C)O
1. C/C=N/C(F)=C(\C)O; ΔE = -7.6 ± 0.6 kcal/mol; activation energy 33.1 ± 0.6 kcal/mol
2. C=C1C(F)=NC1C.O; ΔE = 15.8 ± 0.6 kcal/mol; activation energy 73.8 ± 0.6 kcal/mol
3. C[C@@H]1N[C@@]2(F)O[C@@]12C; ΔE = 17.4 ± 0.6 kcal/mol; activation energy 74.3 ± 0.6 kcal/mol

---

C=C(C)C1CN1C
1. C=NCC=C(C)C; ΔE = -12.7 ± 0.5 kcal/mol; activation energy 33.6 ± 0.6 kcal/mol
2. C/N=C/C=C(C)C; ΔE = -21.1 ± 0.5 kcal/mol; activation energy 54.9 ± 2.1 kcal/mol
3. C/N=C\C=C(C)C; ΔE = -17.7 ± 0.5 kcal/mol; activation energy 58.2 ± 2.1 kcal/mol
4. C=NC(C)C(=C)C; ΔE = -14.4 ± 0.5 kcal/mol; activation energy 71.2 ± 2.1 kcal/mol
5. CNCC1C=C1C; ΔE = 22.2 ± 0.5 kcal/mol; activation energy 75.1 ± 0.5 kcal/mol

---

C=COC/C(=C\C)OCN
1. C=COCC(=O)CC.C=N; ΔE = 8.1 ± 0.7 kcal/mol; activation energy 37.2 ± 0.7 kcal/mol
2. C=C(OCN)C(C)CC=O; ΔE = -20.1 ± 0.7 kcal/mol; activation energy 37.4 ± 0.7 kcal/mol
3. C=C(CC)OCN.C=C=O; ΔE = 1.0 ± 0.7 kcal/mol; activation energy 54.7 ± 0.7 kcal/mol
4. C=COCC#CC.NCO; ΔE = 29.7 ± 0.7 kcal/mol; activation energy 84.7 ± 0.7 kcal/mol

---

CC#CC(NO)C(=O)N=O
1. CC#CC(N[O-])C(O)=[N+]=O; ΔE = 19.7 ± 2.1 kcal/mol; activation energy 26.3 ± 2.1 kcal/mol
2. CC#C/C(NO)=C(\[O-])[NH+]=O; ΔE = 7.5 ± 2.1 kcal/mol; activation energy 41.4 ± 2.1 kcal/mol
3. CC#C[C@@H]1NO[C@@]1(O)N=O; ΔE = 6.5 ± 2.1 kcal/mol; activation energy 52.4 ± 2.1 kcal/mol
4. CC#C/C(NO)=C(\O)N=O; ΔE = -10.1 ± 2.1 kcal/mol; activation energy 72.1 ± 2.1 kcal/mol

---

CC/C(=C\N)N(N)PC
1. CC/C(=C\N)N([NH3+])[P-]C; ΔE = 48.1 ± 0.7 kcal/mol; activation energy 51.4 ± 0.7 kcal/mol
2. C/C=C(\[CH-]N)[NH+](N)PC; ΔE = 58.3 ± 0.6 kcal/mol; activation energy 78.1 ± 0.6 kcal/mol
3. CC.CPN(N)[C]C=N; ΔE = 49.8 ± 0.6 kcal/mol; activation energy 91.6 ± 0.7 kcal/mol

---

CON(C)CC/N=C/F
1. C=NCC/N=C/F.CO; ΔE = -16.3 ± 0.6 kcal/mol; activation energy 58.0 ± 0.6 kcal/mol